Loss of ethylene: 13 computed examples (gas phase, electronic energies; products apart; closed-shell steps only)

(reaction energy; eV)
CCNC1=C=C(O)CCN1 → C=C.N=C1C=C(O)CCN1: -0.63 ± 0.03
CCNC#CC(C)C → C=C.CC(C)C=C=N: 0.39 ± 0.02
C#CN(N)CC → C=C.C=C=NN: 0.30 ± 0.02
CCOc1ncon1 → C=C.O=c1nco[nH]1: 1.05 ± 0.02
CCC(N)(N=N)SC → C=C.CS/C(N)=N/N: 0.62 ± 0.02
CCN(SC)C(=N)OC → C=C.CO/C(N)=N\SC: 1.14 ± 0.03
CCN1COC(C)=C(S)C1=N → C=C.CC1=C(S)C(N)=NCO1: 0.84 ± 0.03
CCN(C)C(C)=O → C/N=C(\C)O.C=C: 1.45 ± 0.02
CCCC#CC#CBr → C=C.C=C=CC#CBr: 1.38 ± 0.02
CCO/C(S)=C(\C)C#N → C/C(C#N)=C(\O)S.C=C: 0.77 ± 0.03
CCN(C)C(C)=O → C/N=C(/C)O.C=C: 1.51 ± 0.02
CN(COC(F)(F)F)C(=O)CCN → C=C.CN(COC(F)(F)F)C(N)=O: 0.59 ± 0.04
CCCCN(C)CN → C=C.CCN(C)CN: 1.10 ± 0.02